Loss of carbon monoxide, calculated barrier (electronic energies, gas phase; closed-shell steps only)

(barrier; eV)
- O=C=C1O[C@H]2O[C@@H]12 → O=C=CC=O.[C-]#[O+]: 0.65 ± 0.01
- C[C@H]1C(=O)[C@@]2(C)N[C@@H]12 → CCC1N=C1C.[C-]#[O+]: 3.51 ± 0.03
- CC(=O)OCOC(=O)OCCC#N → COCOC(=O)OCCC#N.[C-]#[O+]: 4.76 ± 0.04
- COC(=O)OCCC(=O)O → COC(=O)OCCO.[C-]#[O+]: 4.79 ± 0.02